Easiest reactions found, calculated (electronic energies, gas phase; reactants and products apart; closed-shell steps only; ±0.5 kcal/mol)

NCC1CCC1.O=c1soc2csson12

| product | barrier (kcal/mol) | reaction energy (kcal/mol) |
|---|---|---|
| OC1(NCC2CCC2)SOc2csson21 | 32 | -3 |
| N[C@@H](C1CCC1)[C@]1(O)SOc2csson21 | 82 | -3 |

C#CC(C)(O)C1CC1

| product | barrier (kcal/mol) | reaction energy (kcal/mol) |
|---|---|---|
| C#CC(=C)C1CC1.O | 68 | 12 |
| C#C.CC(=O)C1CC1 | 71 | 8 |
| CC1(C2CC2)C=C1O | 75 | 17 |
| C#CC(=O)C(C)CC | 75 | -18 |
| C#CC(C)=C1CC1.O | 77 | 19 |
| C=C1OC1(C)C1CC1 | 78 | -1 |
| C.C#CC(=O)C1CC1 | 90 | 7 |